Loss of acetaldehyde, calculated reaction energy and barrier (gas phase, electronic energies; products apart; closed-shell steps only; from a machine-learned potential, ±0.03 eV)

(reaction energy, barrier; eV)
- CC(O)N(O)C#CC#N → CC=O.N#CC#CNO: 0.72, 2.35
- C[C@@H](O)N1[C@@H](O)[C@@]1(C)Cl → CC=O.C[C@]1(Cl)N[C@H]1O: 0.58, 2.11
- CC(O)N(O)C#CC#N → CC=O.N#CC=C=NO: 0.10, 1.52
- CCNN(C)CC(C)O → CC=O.CCNN(C)C: 0.90, 3.50
- C=CC(N)CC(C)=O → C=CC(=C)N.CC=O: 0.94, 2.97
- C=C(C)[C@@](C)(OC)[C@@H](C)O → C=C(C)C(C)OC.CC=O: 0.67, 4.06